Addition, calculated (gas phase, electronic energies; relative to separate molecules; ±0.7 kcal/mol)

(barrier, reaction energy; kcal/mol)
C=C(C)CN.O=NC1=C(F)C1 | C/C(=C\N)CN(O)C1=C(F)C1 | 19.7 | -32.8
O=C1SNC1F.SC1CNC1 | O[C@]1(N2CC(S)C2)SN[C@@H]1F | 29.9 | -12.2
C=CCC.C=NC(O)F | C/C=C\CCNC(O)F | 30.2 | -22.4
C1ON[SiH2]1.C=C(S)C#CCl | CC(S)=C=C(Cl)[SiH]1CON1 | 31.9 | -45.1
O=C1SNC1F.SC1CNC1 | [O-]C1=[SH](SC2CNC2)=[NH+]C1F | 42.5 | 26.0
NC#CS.O=C(F)SCP | NC(=C=S)OC(F)SCP | 43.1 | 5.8